Computed reactions and their energies (electronic energies, gas phase; reactants and products apart; closed-shell steps only; machine-learned potential)

FC(F)(F)OCCCS
  C=CCS.OC(F)(F)F   reaction energy 0.66 ± 0.03 eV
  FCCCS.O=C(F)F   reaction energy 0.51 ± 0.03 eV
  C=CCOC(F)(F)F.S   reaction energy 0.96 ± 0.03 eV
  C=S.CCOC(F)(F)F   reaction energy 1.11 ± 0.03 eV
  CC(S)COC(F)(F)F   reaction energy -0.07 ± 0.03 eV
  F.FC1(F)OCCC1S   reaction energy 0.20 ± 0.03 eV

C=C(C)CCCCOC
  COCC[C@@H]1C[C@H](C)C1   reaction energy 0.18 ± 0.02 eV
  C=C(C)CCCC.C=O   reaction energy 0.39 ± 0.02 eV
  C=CCC(=C)C.COC   reaction energy 1.12 ± 0.02 eV
  C.C#CCCCCOC   reaction energy 1.44 ± 0.02 eV

C/C(=C\CN)CCC(C)C
  C=CC(=C)CCC(C)C.N   reaction energy 0.49 ± 0.03 eV
  C=C(C)C.C=C(C)CCN   reaction energy 0.87 ± 0.03 eV
  CC(C)CC[C@H](C)[C@H]1CN1   reaction energy 0.44 ± 0.03 eV

CS(=O)(=O)CCCC(=O)OO
  CS1(=O)=CCCC(O)(OO)O1   reaction energy 2.43 ± 0.03 eV
  C=S(=O)(O)CCCC(=O)OO   reaction energy 2.03 ± 0.03 eV
  CS(=O)(=O)CC/C=C(\O)OO   reaction energy 1.04 ± 0.03 eV
  C=CC(=O)OO.C=S(C)(=O)O   reaction energy 3.08 ± 0.03 eV

FC1=C=[PH]=C1Cl.SCCCCS
  FC1=C(Cl)P[C@H]1[C@H](CS)CCS   reaction energy -3.32 ± 0.04 eV

CCCCCO
  C=CCCC.O   reaction energy 0.50 ± 0.01 eV
  C=CCC.CO   reaction energy 1.12 ± 0.01 eV
  CCCCC=O.[H][H]   reaction energy 1.01 ± 0.01 eV
  C=O.CCCC   reaction energy 0.78 ± 0.01 eV
  C1CCCC1.O   reaction energy -0.13 ± 0.01 eV
  CC=O.CCC   reaction energy 0.42 ± 0.01 eV
  CC1CCCO1.[H][H]   reaction energy 1.03 ± 0.01 eV
  C.C1CCOC1   reaction energy 0.52 ± 0.01 eV
  CC/C=C\CO.[H][H]   reaction energy 1.59 ± 0.01 eV

BrCCCC1CC1
  Br.C=CCC1CC1   reaction energy 0.95 ± 0.02 eV
  CC(Br)CC1CC1   reaction energy -0.10 ± 0.02 eV
  C=CCCCCBr   reaction energy -0.23 ± 0.02 eV
  C=C(C)CCCBr   reaction energy -0.38 ± 0.02 eV
  BrC1CCCCC1   reaction energy -1.25 ± 0.02 eV
  CC/C=C\CCBr   reaction energy -0.26 ± 0.02 eV
  C=CC1CC1.CBr   reaction energy 1.06 ± 0.02 eV
  BrCCC1CCC1   reaction energy -0.09 ± 0.02 eV

FC(Cl)=C=NC1CN1
  C1=NC1.N#CC(F)Cl   reaction energy 0.01 ± 0.02 eV
  F/C(Cl)=C1/N=CCN1   reaction energy -2.04 ± 0.02 eV
  N#CC(F)(Cl)CC=N   reaction energy -2.23 ± 0.02 eV
  C1=CN1.N#CC(F)Cl   reaction energy 1.46 ± 0.02 eV